Calculated reactions, lowest barriers found (electronic energies, gas phase; products apart; machine-learned potential, ±0.6 kcal/mol)

C=C(C)C1COP1C

| product | barrier (kcal/mol) | reaction energy (kcal/mol) | kind |
|---|---|---|---|
| C=CC(=C)C.CP=O | 40.4 | 10.7 | retro-[2+2] cycloaddition |
| C=PC(CO)C(=C)C | 56.4 | 18.4 |  |
| C=POCC=C(C)C | 56.7 | 4.7 |  |
| C=C(C)/C=P/C.C=O | 58.3 | 29.8 | retro-[2+2] cycloaddition |
| C=C(C)/C(CO)=P/C | 81.1 | 12.6 |  |
| C=C(C)/C(CO)=P\C | 84.5 | 13.6 |  |